Calculated reactions (electronic energies, gas phase; closed-shell steps only; machine-learned potential)

product, barrier (eV)

From CN=C=NOC1=CC1C
C/C=C/C(=O)N(C)C#N	0.45 ± 0.03
C/C=C/C(=O)N=C=NC	0.58 ± 0.03
C=CC=C=O.CN=C=N	0.62 ± 0.09

---

From C=C(C(C)CCl)C(C)(C)CC
C=C(C)C(=C)C(C)(C)CC.Cl	2.59 ± 0.03  (loss of hydrogen chloride)
C=C(CC(C)Cl)C(C)(C)CC	2.88 ± 0.03
C=CC(=C)C(C)(C)CC.CCl	5.09 ± 0.03  (loss of chloromethane)